Calculated start, saddle point and product (gas phase, no zero-point energy; machine-learned potential, ±0.8 kcal/mol)

C/C=C/S[C@@]1(CO)NC[C@H]1C → CC1CN=C1CO.CCC=S

Start (Å)
C -1.111 1.478 3.657
C -0.523 0.503 2.689
C -1.134 0.103 1.571
S -0.428 -1.102 0.497
C 0.033 0.011 -0.907
C -1.211 0.527 -1.599
O -2.026 -0.519 -2.081
N 0.995 1.051 -0.549
C 2.123 0.171 -0.936
C 1.131 -0.658 -1.775
C 1.277 -2.159 -1.853
H -1.220 1.025 4.642
H -0.461 2.345 3.773
H -2.089 1.821 3.325
H 0.451 0.087 2.922
H -2.114 0.492 1.314
H -1.761 1.191 -0.922
H -0.899 1.115 -2.461
H -2.156 -1.129 -1.347
H 0.963 1.349 0.419
H 2.929 0.682 -1.459
H 2.524 -0.412 -0.105
H 1.047 -0.233 -2.775
H 2.159 -2.419 -2.439
H 0.409 -2.607 -2.335
H 1.392 -2.604 -0.864

Saddle point (Å), 34.0 kcal/mol above the start
C -0.499 1.726 3.064
C -0.187 0.517 2.216
C -1.206 -0.296 1.703
S -0.950 -1.711 0.858
C 0.005 0.240 -1.131
C -1.409 0.466 -1.547
O -2.065 -0.705 -1.951
N 0.678 0.936 -0.248
C 1.929 0.175 -0.541
C 1.187 -0.485 -1.733
C 1.204 -1.989 -1.902
H -0.530 1.472 4.125
H 0.252 2.503 2.935
H -1.467 2.149 2.794
H 0.749 0.003 2.431
H -2.213 0.122 1.716
H -1.930 0.990 -0.737
H -1.394 1.132 -2.412
H -2.065 -1.290 -1.176
H 0.192 0.955 0.957
H 2.778 0.816 -0.760
H 2.160 -0.525 0.260
H 1.454 0.004 -2.674
H 2.178 -2.310 -2.270
H 0.446 -2.297 -2.620
H 1.005 -2.484 -0.955

Product (Å), +14.3 kcal/mol from the start
C -0.485 1.141 3.808
C 0.220 0.274 2.765
C -0.732 -0.210 1.729
S -1.002 -1.759 1.342
C -0.183 0.462 -1.637
C -1.655 0.340 -1.853
O -2.091 -1.003 -1.776
N 0.417 1.205 -0.767
C 1.747 0.699 -1.229
C 1.019 -0.193 -2.270
C 1.168 -1.695 -2.123
H -1.236 0.564 4.347
H 0.234 1.522 4.530
H -0.978 1.991 3.339
H 0.723 -0.574 3.227
H -1.266 0.577 1.201
H -2.168 0.987 -1.134
H -1.907 0.686 -2.855
H -1.947 -1.311 -0.871
H 0.967 0.879 2.243
H 2.381 1.490 -1.624
H 2.272 0.154 -0.446
H 1.184 0.117 -3.303
H 2.168 -2.009 -2.418
H 0.441 -2.221 -2.739
H 1.009 -1.996 -1.087

Changing bonds at start, saddle and product (Å; atoms numbered as listed): S4–C5 1.85, 2.95, 3.80; N8–H20 1.01, 1.30, 3.08; C2–H20 2.84, 1.39, 1.09